Lowest calculated barriers found (gas phase, no zero-point energy; reactants and products apart; closed-shell steps only; from a machine-learned potential)

**CC=C=NN=C(C)C**

| product | reaction energy (kcal/mol) | barrier (kcal/mol) | kind |
|---|---|---|---|
| CC(C)=NC(C)C#N | -41.2 ± 0.6 | 26.3 ± 2.1 | [1,3] shift of a group |
| C/C=C1/N=NC1(C)C | -0.7 ± 0.6 | 43.2 ± 0.6 | ring closure (ring of 4) |
| C=C(C)/N=N\C=C\C | 6.3 ± 0.6 | 44.1 ± 0.6 | [1,5] hydrogen shift |

**CC1=NNS[C@@H](O[C@H](O)S)N1**

| product | reaction energy (kcal/mol) | barrier (kcal/mol) | kind |
|---|---|---|---|
| CC1=NNSC(OC=S)N1.O | 8.2 ± 0.8 | 36.1 ± 0.8 | loss of water |
| CC1=NNSC(O)N1.OC=S | 3.6 ± 0.8 | 38.8 ± 0.8 |  |
| CC1=NNSC(OC=O)N1.S | -3.5 ± 0.8 | 42.0 ± 0.8 | loss of hydrogen sulfide |
| CC1=NNSC(O)N1.O=CS | 2.6 ± 0.8 | 46.0 ± 0.8 |  |
| CC(=N/NS)/N=C/OC(O)S | 11.9 ± 0.8 | 47.3 ± 0.8 |  |
| C=C1NNS[C@@H](O[C@H](O)S)N1 | 16.7 ± 0.8 | 68.7 ± 0.8 | [1,3] hydrogen shift |

**N=C1COC1**

| product | reaction energy (kcal/mol) | barrier (kcal/mol) | kind |
|---|---|---|---|
| C=C=N.C=O | 13.6 ± 0.3 | 55.3 ± 2.0 | retro-[2+2] cycloaddition |
| C1NC12CO2 | 23.6 ± 0.4 | 81.0 ± 0.4 |  |
| COCC#N | -17.6 ± 0.3 | 85.3 ± 0.4 |  |
| NC1=COC1 | 8.6 ± 0.4 | 89.8 ± 0.4 | [1,3] hydrogen shift |

**CCC1=NN(C)CN(N)O1**

| product | reaction energy (kcal/mol) | barrier (kcal/mol) | kind |
|---|---|---|---|
| CC/C([O-])=N/N(C)CN=[NH2+] | -1.0 ± 0.7 | 7.2 ± 0.7 | ring opening |
| CCC1[N-]N(C)C[N+](=N)O1 | 47.0 ± 2.1 | 53.8 ± 0.7 | [1,4] hydrogen shift |

**C[C@@]12CO[C@@H](CO1)O2**

| product | reaction energy (kcal/mol) | barrier (kcal/mol) | kind |
|---|---|---|---|
| CC1(O)COC=CO1 | 1.9 ± 0.3 | 59.4 ± 0.3 |  |
| CC1(OCC=O)CO1 | 25.6 ± 0.3 | 62.7 ± 0.4 |  |
| CC1=COC(CO)O1 | 9.9 ± 0.3 | 65.0 ± 0.3 |  |
| C=C1COC(CO)O1 | 10.2 ± 0.3 | 66.1 ± 0.3 |  |
| C=C1COC(O)CO1 | 10.8 ± 0.3 | 66.3 ± 0.3 |  |
| C=[O+][CH-]COC(C)=O | 49.1 ± 0.3 | 67.0 ± 0.4 |  |
| CC1(CO)OC=CO1 | 9.2 ± 0.3 | 68.0 ± 0.3 |  |

**FC1(S)CSN=CO1**

| product | reaction energy (kcal/mol) | barrier (kcal/mol) | kind |
|---|---|---|---|
| F.S=C1CSN=CO1 | 7.6 ± 0.6 | 43.4 ± 0.6 | loss of hydrogen fluoride |
| O=CNSCC(F)=S | -3.7 ± 0.6 | 43.6 ± 0.6 |  |
| O/C=N\SCC(F)=S | 6.4 ± 0.6 | 45.8 ± 0.6 |  |
| C=C(F)S.O=CN=S | 56.8 ± 2.1 | 53.1 ± 0.6 | retro-[4+2] cycloaddition |
| O=C(F)CS/N=C\S | -6.3 ± 0.6 | 54.3 ± 0.6 |  |
| O=C(S)CS/N=C\F | -1.3 ± 0.6 | 57.8 ± 0.6 |  |
| [CH2-][SH+]/N=C\OC(F)=S | 62.6 ± 0.6 | 77.7 ± 0.6 |  |
| CS/N=C\OC(F)=S | 9.9 ± 0.6 | 83.5 ± 0.6 |  |

**C[C@@]12CC[C@@](N)(O1)[SiH2]2**

| product | reaction energy (kcal/mol) | barrier (kcal/mol) | kind |
|---|---|---|---|
| CC(=O)CCC(N)=[SiH2] | 9.2 ± 0.6 | 32.6 ± 0.6 |  |
| CC1(O)CC=C(N)[SiH2]1 | -12.0 ± 0.6 | 35.9 ± 0.6 |  |
| CC1(O)CCC(N)=[SiH]1 | 9.2 ± 0.6 | 53.1 ± 0.6 |  |
| C=C1CCC(N)(O)[SiH2]1 | -9.1 ± 0.6 | 61.2 ± 0.6 |  |
| CCC1(C)OC(=N)[SiH2]1 | -1.7 ± 0.6 | 92.6 ± 0.6 |  |

**C/C=N/C(O)(S)OC(C)C**

| product | reaction energy (kcal/mol) | barrier (kcal/mol) | kind |
|---|---|---|---|
| C/C=N/C(=O)OC(C)C.S | -7.5 ± 0.7 | 24.2 ± 0.7 | loss of hydrogen sulfide |
| C/C=[NH+]/C(O)([S-])OC(C)C | 12.9 ± 0.7 | 31.8 ± 0.7 | [1,3] hydrogen shift |
| C/C=N/C(O)=S.CC(C)O | 3.9 ± 0.7 | 36.1 ± 0.7 |  |
| C/C=N/C(=S)OC(C)C.O | -0.2 ± 0.7 | 36.1 ± 0.7 | loss of water |
| CC(C)OC(=O)S.CC=N | -5.7 ± 0.7 | 36.7 ± 0.7 |  |

**C=C1CCCS1**

| product | reaction energy (kcal/mol) | barrier (kcal/mol) | kind |
|---|---|---|---|
| C=CCC(C)=S | 16.4 ± 0.4 | 80.6 ± 0.4 |  |
| CC1=[S+][CH-]CC1 | 37.7 ± 0.4 | 83.2 ± 2.0 | [1,4] hydrogen shift |
| C=C=CCCS | 33.1 ± 0.4 | 84.2 ± 0.5 |  |
| C=C.S=C1CC1 | 61.6 ± 0.4 | 90.0 ± 0.4 | loss of ethylene |
| C1=CSCCC1 | -0.3 ± 0.4 | 121.6 ± 0.4 |  |

**OC1(F)NS1.S=C1NCSN1**

| product | reaction energy (kcal/mol) | barrier (kcal/mol) | kind |
|---|---|---|---|
| O=C(F)[NH2+][S-].S=C1NCSN1 | 0.5 ± 0.8 | 20.7 ± 0.8 |  |
| O/C(F)=N/S.S=C1NCSN1 | -15.3 ± 0.8 | 33.7 ± 0.8 |  |

**ClC1OCNSCO1**

| product | reaction energy (kcal/mol) | barrier (kcal/mol) | kind |
|---|---|---|---|
| C=NSCOC=O.Cl | 4.8 ± 0.6 | 22.7 ± 0.6 | loss of hydrogen chloride |
| O=COCSNCCl | -11.3 ± 0.6 | 35.7 ± 0.6 |  |
| COC(Cl)OCN=S | 33.2 ± 2.1 | 67.4 ± 2.1 |  |

**C[C@@H]1NOC[C@](C)(Cl)O1**

| product | reaction energy (kcal/mol) | barrier (kcal/mol) | kind |
|---|---|---|---|
| C/C=N/OCC(C)=O.Cl | 8.6 ± 0.6 | 22.0 ± 0.6 | loss of hydrogen chloride |
| C=C1CONC(C)O1.Cl | 20.4 ± 0.6 | 39.1 ± 0.6 | loss of hydrogen chloride |
| CC(=N)OC(C)(Cl)CO | -35.9 ± 0.6 | 61.1 ± 2.1 |  |
| C=C(Cl)CONC(C)O | 14.2 ± 0.7 | 78.2 ± 0.7 |  |
| CN[C@@H]1OC[C@](C)(Cl)O1 | -32.6 ± 0.6 | 80.6 ± 0.6 |  |